Lowest calculated barriers found (electronic energies, gas phase; ±2 kJ/mol)

reactant: C1NSC2CNB2N1
product: S=CCNB1NCN1
barrier: 164 kJ/mol
reaction energy: -34 kJ/mol

reactant: C1NSC2CNB2N1
product: C1N=[B-]2NCC2S[NH2+]1
barrier: 252 kJ/mol
reaction energy: +183 kJ/mol

reactant: C1NSC2CNB2N1
product: C=NSC1CNB1N
barrier: 274 kJ/mol
reaction energy: +8 kJ/mol

reactant: C1NSC2CNB2N1
product: C=NB1NCC1SN
barrier: 296 kJ/mol
reaction energy: +70 kJ/mol

reactant: C1NSC2CNB2N1
product: B1=N/CNSCCN/1
barrier: 345 kJ/mol
reaction energy: +69 kJ/mol

reactant: C1NSC2CNB2N1
product: B1=N\CCSNCN/1
barrier: 432 kJ/mol
reaction energy: +307 kJ/mol